Calculated reactions (electronic energies, gas phase; relative to separate molecules; closed-shell steps only)

{
  "reactant": "C=[N+]=[N-].CSC(C)=O",
  "reactions_kj_mol": [
    {
      "product": "CSC1(C)CN=NO1",
      "barrier": 85,
      "error": 3,
      "type": "[3+2] cycloaddition"
    },
    {
      "product": "CSC1(C)N=NCO1",
      "barrier": 114,
      "error": 2,
      "type": "[3+2] cycloaddition"
    },
    {
      "product": "C=NN(SC)C(C)=O",
      "barrier": 144,
      "error": 2
    },
    {
      "product": "C#[N+][N-]C(C)(O)SC",
      "barrier": 195,
      "error": 2,
      "type": "addition"
    },
    {
      "product": "CSC(C)(O)C=[N+]=[N-]",
      "barrier": 199,
      "error": 2,
      "type": "addition"
    },
    {
      "product": "CSC(=O)CCN=N",
      "barrier": 232,
      "error": 2,
      "type": "addition"
    }
  ]
}

---

{
  "reactant": "C=CC(=C)C.CSC(=O)CCN",
  "reactions_kj_mol": [
    {
      "product": "CSC1(CCN)CC(C)=CCO1",
      "barrier": 158,
      "error": 4,
      "type": "[4+2] cycloaddition"
    },
    {
      "product": "C=C(C)C(C)CSC(=O)CCN",
      "barrier": 362,
      "error": 4,
      "type": "addition"
    }
  ]
}

---

{
  "reactant": "CSC(=O)CCCl.NO",
  "reactions_kj_mol": [
    {
      "product": "CSC(O)(CCCl)NO",
      "barrier": 127,
      "error": 3,
      "type": "addition"
    },
    {
      "product": "CSC(=O)CCON.Cl",
      "barrier": 230,
      "error": 3
    }
  ]
}

---

{
  "reactant": "CSC(=O)CC#N.F",
  "reactions_kj_mol": [
    {
      "product": "CSC(O)(F)CC#N",
      "barrier": 151,
      "error": 2,
      "type": "addition"
    },
    {
      "product": "CS.N#CCC(=O)F",
      "barrier": 169,
      "error": 2
    },
    {
      "product": "CSC(=O)CC(=N)F",
      "barrier": 199,
      "error": 2,
      "type": "addition"
    }
  ]
}

---

{
  "reactant": "CCN1C=C(F)CC1C",
  "reactions_kj_mol": [
    {
      "product": "C=C.C[C@@H]1C[C@H](F)C=N1",
      "barrier": 241,
      "error": 3,
      "type": "loss of ethylene"
    },
    {
      "product": "C=C.CC1CC(F)=CN1",
      "barrier": 306,
      "error": 3,
      "type": "loss of ethylene"
    },
    {
      "product": "CCN1[C@@H](C)C=C[C@@H]1F",
      "barrier": 349,
      "error": 9
    }
  ]
}

---

{
  "reactant": "CN1C=N/C(=C\\O)C1(C)F",
  "reactions_kj_mol": [
    {
      "product": "CN1C=[NH+]/C(=C\\[O-])C1(C)F",
      "barrier": 104,
      "error": 3,
      "type": "[1,4] hydrogen shift"
    },
    {
      "product": "C=c1/c(=C/O)ncn1C.F",
      "barrier": 134,
      "error": 3,
      "type": "loss of hydrogen fluoride"
    },
    {
      "product": "CN1C=NC(C)(F)/C1=C/O",
      "barrier": 312,
      "error": 9,
      "type": "[1,3] shift of a group"
    }
  ]
}